Calculated start, saddle point and product (gas phase, electronic energies; from a machine-learned potential, ±0.03 eV)

CC1=C(CC=O)OCS1 → C=C1SCO[C@@]12C[C@H]2O

Start (Å)
C 2.18 0.30 0.30
C 0.91 -0.46 0.44
C -0.35 -0.01 0.36
C -0.85 1.37 0.11
C -1.35 1.51 -1.31
O -1.02 2.41 -2.05
O -1.35 -0.93 0.58
C -0.82 -2.23 0.37
S 0.93 -2.17 0.87
H 1.99 1.35 0.12
H 2.78 -0.09 -0.52
H 2.78 0.21 1.21
H -1.70 1.55 0.78
H -0.09 2.12 0.29
H -2.03 0.71 -1.66
H -1.37 -2.94 0.98
H -0.88 -2.48 -0.69

Saddle point (Å), 1.82 eV above the start
C 1.95 0.47 0.10
C 0.87 -0.32 0.52
C -0.46 0.10 0.56
C -1.00 1.45 0.29
C -0.69 0.95 -1.07
O 0.38 1.31 -1.70
O -1.38 -0.88 0.88
C -0.86 -2.13 0.46
S 0.94 -2.06 0.73
H 2.00 1.49 0.47
H 1.30 0.89 -1.10
H 2.91 -0.02 -0.01
H -2.04 1.55 0.56
H -0.38 2.29 0.61
H -1.41 0.30 -1.57
H -1.31 -2.91 1.05
H -1.05 -2.26 -0.61

Product (Å), 0.95 eV from the start
C 2.03 0.47 0.55
C 0.96 -0.33 0.52
C -0.45 0.08 0.29
C -0.95 1.49 0.35
C -0.80 0.81 -0.99
O 0.18 1.21 -1.88
O -1.33 -0.91 0.74
C -0.80 -2.14 0.32
S 0.99 -2.08 0.68
H 1.92 1.54 0.51
H 1.03 0.86 -1.58
H 3.03 0.07 0.66
H -1.94 1.63 0.75
H -0.22 2.26 0.59
H -1.71 0.48 -1.48
H -1.27 -2.94 0.89
H -0.94 -2.28 -0.75

Changing bonds at start, saddle and product (Å; atoms numbered as listed): C1-H11 1.09, 1.44, 2.39; C3-C5 2.47, 1.85, 1.51; O6-H11 4.79, 1.17, 0.96